Computed activation energies (gas phase, electronic energies; closed-shell steps only; from a machine-learned potential)

reaction, barrier (kJ/mol)
C#CCCSSCOc1ccccc1>>C#CCCS.S=COc1ccccc1,310 ± 9
C#CCCSSCOc1ccccc1>>C#CCC=S.SCOc1ccccc1,321 ± 4
C#CCCSSCOc1ccccc1>>C#CCCSSC[OH+]c1[c-]cccc1,386 ± 4
NCSSCCc1ccccc1>>NCSSC1CC12C=CCC=C2,377 ± 4
NCSSCCc1ccccc1>>NCSSCC=C1C=CCC=C1,431 ± 4
CSSCc1ccc(Cl)cc1>>CS.S=Cc1ccc(Cl)cc1,276 ± 3
CSSCc1ccc(Cl)cc1>>C=S.SCc1ccc(Cl)cc1,299 ± 3
CSSCc1ccc(Cl)cc1>>ClC1=CCC2=CC1CSSC2,348 ± 3
CSSCc1ccc(Cl)cc1>>[CH2-][SH+]SCc1ccc(Cl)cc1,363 ± 3
CSSCc1ccc(Cl)cc1>>CSSCc1cc#ccc1.Cl,437 ± 3
Cc1ccc(CSSCc2ccco2)cc1>>Cc1ccc(C=S)cc1.SCc1ccco1,293 ± 5